Loss of ethanol, calculated barrier (gas phase, no zero-point energy; closed-shell steps only; ±0.5 kcal/mol)

barrier in kcal/mol
- C[C@@H](O)C[C@](C)(O)CCO → CC(=O)CC(C)O.CCO: 93.3
- C[C@@H](O)C[C@](C)(O)CCO → C=C(O)CC(C)O.CCO: 117.8
- CCOCC(F)BO → C=C(F)BO.CCO: 65.0
- C[C@@H](O)C[C@](C)(O)CCO → C/C(O)=C\C(C)O.CCO: 116.1
- CCON(C)C(N)CC → C=NC(N)CC.CCO: 56.7
- CCON(C)C(N)CC → CC/C(N)=N/C.CCO: 62.7